Retro-[2+2] cycloaddition: 12 computed examples (electronic energies, gas phase; products apart; closed-shell steps only; machine-learned potential, ±0.6 kcal/mol)

barrier, reaction energy in kcal/mol
CC(=O)SC(F)C1=CCO1 | C#CC(F)SC(C)=O.C=O | 79.3 | 22.9
C[C@]1(ON)OC[C@@H]1Cl | C/C(=C\Cl)ON.C=O | 51.6 | 21.4
O[C@H]1C[C@@](O)(F)O1 | C=C(O)F.O=CO | 51.6 | 7.1
C[C@H]1C(=O)[C@@H](C#N)[C@H]1C[SiH3] | C/C=C\C[SiH3].N#CC=C=O | 42.0 | 24.9
C/C(Cl)=C1\CSC1(C)N | C=C=C(C)Cl.CC(N)=S | 66.1 | 24.8
CONC1=NCS1 | C=S.CONC#N | 52.5 | 22.9
C=C(C)C1(C(C)N)OCO1 | C=C(C)C(=O)C(C)N.C=O | 38.5 | -1.4
C[C@H]1C(=O)C[C@]1(F)Cl | C=C(F)Cl.CC=C=O | 56.1 | 31.1
C[C@H]1C(=O)[C@@H](C#N)[C@H]1C[SiH3] | CC=C=O.N#C/C=C\C[SiH3] | 51.9 | 21.6
C[C@H]1C(=O)C[C@]1(F)Cl | C/C=C(\F)Cl.C=C=O | 56.7 | 27.6
O=C1[BH2-][OH+]C1 | BO.C=C=O | 38.0 | -23.2
O=C1NC2CC=C=CN12 | C1=CCC=NC=1.N=C=O | 43.6 | 15.5